Computed reactions, easiest found (gas phase, no zero-point energy; products apart; from a machine-learned potential, ±0.7 kcal/mol)

CCC(/C=C(/C)S)CCO
  CCC(CCO)CC(C)=S   barrier 50.0 kcal/mol; ΔE = -1.3 kcal/mol
  CC[C@@H]1CCO[C@H]1[C@H](C)S   barrier 58.3 kcal/mol; ΔE = -10.2 kcal/mol
  CC[C@@H]1CCO[C@@H]1[C@@H](C)S   barrier 59.9 kcal/mol; ΔE = -8.8 kcal/mol
  CC/C=C\C(C)=S.CCO   barrier 65.7 kcal/mol; ΔE = +19.6 kcal/mol
  C=O.CCC(C)/C=C(/C)S   barrier 94.2 kcal/mol; ΔE = +17.3 kcal/mol
  CC[C@@H]1C[C@@H](O)[C@@H]1[C@@H](C)S   barrier 104.5 kcal/mol; ΔE = +3.7 kcal/mol

C=C=C(N)OC(C)O
  C=CC(N)=O.CC=O   barrier 14.6 kcal/mol; ΔE = -26.7 kcal/mol
  C=CC(N)=O.C=CO   barrier 39.2 kcal/mol; ΔE = -17.5 kcal/mol
  CC#CN.CC(=O)O   barrier 47.3 kcal/mol; ΔE = -8.7 kcal/mol
  C=C=C(N)O.CC=O   barrier 50.1 kcal/mol; ΔE = +13.9 kcal/mol
  C=C=C(N)OC=C.O   barrier 73.2 kcal/mol; ΔE = +23.0 kcal/mol